Calculated relative energies of isomers, kJ/mol (gas phase, electronic energies; best shapes found; ±3 kJ/mol)

C/C=N/C1CCOC1=N < C/C=N/C(C#N)CCO < CC/N=C(\C#N)CCO < CC1N=C(CCO)C1=N < C/C=[NH+]/[C-](C#N)CCO < C/C=N/C(=C=N)CCO < C=CNC(=C=N)CCO
0, 24, 27, 86, 117, 130, 155